Calculated reactions, lowest barriers found (gas phase, electronic energies; products apart; closed-shell steps only; machine-learned potential)

reaction, barrier, reaction energy (kcal/mol)
COC(=O)CC(=C=O)S(C)(=O)=O>>COC12CC(=S(C)(=O)O1)C(=O)O2,50.1 ± 0.8,49.1 ± 0.9
COC(=O)CC(=C=O)S(C)(=O)=O>>CO/C(O)=C/C(=C=O)S(C)(=O)=O,57.4 ± 0.8,18.9 ± 0.9
COC(=O)CC(=C=O)S(C)(=O)=O>>C=S1(=O)OC(O)(OC)CC1=C=O,63.1 ± 0.8,56.2 ± 0.8
COC(=O)CC(=C=O)S(C)(=O)=O>>C=S(=O)=C(CC(=O)OC)C(=O)O,100.5 ± 0.8,29.6 ± 0.8
O=C=C(CC(F)F)B(O)O>>O=BO.O=C=CCC(F)F,57.6 ± 0.7,36.9 ± 0.7
O=C=C(CC(F)F)B(O)O>>F.O=C=C(/C=C\F)B(O)O,63.5 ± 0.7,18.6 ± 0.7
O=C=C(CC(F)F)B(O)O>>F.O=C=C(/C=C/F)B(O)O,71.1 ± 0.7,21.4 ± 0.7
O=C=C(CC(F)F)B(O)O>>O=C1[C@@H](B(O)O)[C@H]1C(F)F,81.8 ± 0.7,29.1 ± 0.7
O=C=C(CC(F)F)B(O)O>>O=CC1(CC(F)F)OB1O,91.0 ± 2.1,39.2 ± 0.7
O=C=C(CC(F)F)B(O)O>>OB(O)C1=C(O)C(F)(F)C1,99.4 ± 0.7,19.1 ± 0.7
O=C=C(CC(F)F)B(O)O>>OB(O)C1=C(O)C1C(F)F,102.8 ± 0.7,43.3 ± 0.7